Reactions found by calculation (gas phase, electronic energies; products apart; closed-shell steps only; from a machine-learned potential)

N#CC1=N[C@@H:1]2C[C@:2]12Br>>N#CC1=[C:2](Br)C[CH:1]=N1
broken C1-C2
activation energy 26.0 ± 2.1 kcal/mol   reaction energy -48.1 ± 0.6 kcal/mol

N#CC1=[N:1][C@@H:2]2[CH2:3][C@:4]12Br>>N#Cc1[nH:1][cH:2][cH:3][c:4]1Br
broken C2-C4, C3-H5; formed N1-H5
activation energy 65.2 ± 0.6 kcal/mol   reaction energy -65.9 ± 0.6 kcal/mol


CO[C:1](C=O)([O:2]C)[CH2:3][SiH3:4]>>CO[C:1](C=O)=[CH2:3].C[O:2][SiH3:4]
broken C1-O2, C3-Si4; formed O2-Si4
activation energy 38.4 ± 0.7 kcal/mol   reaction energy -5.7 ± 0.6 kcal/mol

COC(OC)([CH2:1][SiH3])[CH:2]=[O:3]>>COC1(OC)[C@H:1]([SiH3])[C@H:2]1[OH:3]
broken C1-H4; formed C1-C2, O3-H4
activation energy 76.4 ± 2.1 kcal/mol   reaction energy 15.0 ± 0.6 kcal/mol


CO[C:1](OC)([CH2:2]C=[O:4])[CH:3]1CO1>>C(=[CH2:2])[OH:4].CO[C:1](OC)=[C:3]1CO1
broken C1-C2, C3-H5; formed O4-H5
activation energy 61.2 ± 0.4 kcal/mol   reaction energy 47.0 ± 0.5 kcal/mol

COC(CC=O)(OC)[CH:1]1[CH2:2][O:3]1>>COC(CC=O)(OC)[CH2:1][CH:2]=[O:3]
broken C1-O3, C2-H4; formed C1-H4
activation energy 63.8 ± 2.0 kcal/mol   reaction energy -22.4 ± 0.4 kcal/mol

COC(OC)(C1CO1)[CH2:1]C=[O:2]>>COC(OC)(C1CO1)/[CH:1]=C/[OH:2]
broken C1-H3; formed O2-H3
activation energy 72.3 ± 0.5 kcal/mol   reaction energy 9.8 ± 0.4 kcal/mol

COC(CC=O)([O:1]C)[CH:2]1C[O:3]1>>COC1(CC=O)[O+:1](C)[C-:2]1C[OH:3]
broken C2-O3, C2-H4; formed O1-C2, O3-H4
activation energy 74.7 ± 0.4 kcal/mol   reaction energy 59.3 ± 0.4 kcal/mol

CO[C:1](CC=O)([O:2]C)[CH:3]1CO1>>CO/[C:1](CC=O)=[C:3]1\CO1.C[OH:2]
broken C1-O2, C3-H4; formed O2-H4
activation energy 77.8 ± 0.4 kcal/mol   reaction energy 30.7 ± 0.4 kcal/mol